Calculated start, saddle point and product (gas phase, no zero-point energy; ±0.4 kcal/mol)

CSC(C)C#N → C=S.CC=C=N

Reactant (Å):
C -0.19 -1.15 -1.54
C 0.36 -0.80 -0.16
C 1.40 0.21 -0.26
N 2.23 1.02 -0.34
S -1.03 -0.29 0.95
C -0.61 1.35 1.58
H 0.60 -1.56 -2.17
H -0.60 -0.26 -2.02
H -0.98 -1.89 -1.44
H 0.80 -1.68 0.29
H -0.56 1.31 2.66
H 0.35 1.69 1.19
H -1.38 2.05 1.27

Transition state (Å), 51.3 kcal/mol above it:
C -0.20 -1.25 -1.61
C 0.55 -0.97 -0.34
C 1.27 0.17 -0.18
N 1.58 1.26 0.21
S -1.15 -0.13 1.15
C -0.69 1.38 1.64
H 0.42 -1.83 -2.31
H -0.51 -0.33 -2.09
H -1.09 -1.84 -1.38
H 0.88 -1.81 0.26
H -0.26 1.52 2.62
H 0.72 1.58 0.88
H -1.13 2.25 1.16

Product (Å), at 44.2 kcal/mol:
C -0.01 -1.34 -1.75
C 0.88 -1.09 -0.56
C 1.25 0.11 -0.18
N 1.66 1.23 0.11
S -1.51 0.01 1.40
C -1.22 1.49 1.97
H 0.48 -1.99 -2.47
H -0.27 -0.41 -2.24
H -0.94 -1.83 -1.44
H 1.23 -1.92 0.03
H -0.74 1.64 2.94
H 1.06 1.72 0.78
H -1.48 2.38 1.42

Changing bonds at start, saddle and product (Å; atoms numbered as listed): C2–S5 1.84, 2.42, 3.28; C6–H12 1.09, 1.61, 2.58; N4–H12 2.51, 1.14, 1.02


C#CC(C)C(=O)C=O → Cc1ccoc1C=O

Reactant (Å):
C -0.37 1.97 2.06
C -0.30 1.03 1.31
C -0.17 -0.11 0.42
C 1.25 -0.71 0.47
C -0.48 0.26 -1.02
O -0.47 1.38 -1.47
C -0.82 -0.89 -1.96
O -0.96 -2.02 -1.59
H -0.45 2.80 2.72
H -0.87 -0.89 0.71
H 1.98 0.04 0.16
H 1.32 -1.58 -0.18
H 1.48 -1.01 1.48
H -0.95 -0.57 -3.01

Transition state (Å), 53.2 kcal/mol above it:
C -0.64 1.88 0.87
C -0.08 0.88 1.65
C 0.10 -0.20 0.59
C 0.95 -1.42 0.76
C -0.26 0.37 -0.67
O -0.73 1.59 -0.48
C -0.26 -0.12 -2.05
O 0.16 -1.22 -2.35
H -0.97 2.87 1.10
H -0.96 -0.35 1.04
H 1.98 -1.18 0.51
H 0.63 -2.23 0.11
H 0.92 -1.74 1.80
H -0.65 0.58 -2.79

Product (Å), at -39.8 kcal/mol:
C -0.97 1.72 0.71
C -0.44 0.67 1.40
C 0.10 -0.22 0.44
C 0.79 -1.52 0.69
C -0.15 0.36 -0.78
O -0.80 1.55 -0.62
C 0.14 -0.05 -2.14
O 0.73 -1.07 -2.41
H -1.47 2.62 1.01
H -0.44 0.55 2.47
H 1.85 -1.44 0.48
H 0.40 -2.30 0.04
H 0.66 -1.82 1.73
H -0.21 0.65 -2.92

Changing bonds at start, saddle and product (Å; atoms numbered as listed): C3–H10 1.09, 1.15, 2.24; C1–O6 3.59, 1.38, 1.35; C2–H10 2.10, 1.63, 1.08


N#CC(CCl)CCO → N=C1OCCC1CCl

Reactant (Å):
C 0.07 1.09 1.43
C 0.58 0.84 0.01
C -0.40 1.41 -0.93
N -1.20 1.82 -1.65
Cl 1.37 0.75 2.60
C 0.81 -0.65 -0.30
C -0.41 -1.38 -0.83
O -1.54 -1.19 0.01
H -0.22 2.12 1.57
H -0.76 0.43 1.66
H 1.51 1.39 -0.11
H 1.62 -0.76 -1.03
H 1.16 -1.12 0.63
H -0.20 -2.45 -0.87
H -0.63 -1.05 -1.85
H -2.14 -0.59 -0.44

Transition state (Å), 61.8 kcal/mol above it:
C 0.29 1.16 1.53
C 0.42 0.72 0.08
C -0.89 0.90 -0.62
N -1.64 1.43 -1.39
Cl 1.85 0.99 2.37
C 0.77 -0.78 -0.08
C -0.33 -1.40 -0.96
O -1.52 -0.74 -0.55
H -0.01 2.20 1.60
H -0.43 0.53 2.06
H 1.15 1.36 -0.42
H 1.76 -0.93 -0.50
H 0.75 -1.25 0.91
H -0.42 -2.47 -0.80
H -0.13 -1.21 -2.02
H -2.02 0.15 -1.33

Product (Å), at -8.1 kcal/mol:
C 0.42 1.35 1.25
C 0.36 0.52 -0.01
C -1.05 0.46 -0.55
N -1.90 1.39 -0.47
Cl 2.11 1.49 1.83
C 0.71 -0.95 0.14
C -0.08 -1.57 -1.01
O -1.27 -0.76 -1.12
H 0.05 2.35 1.08
H -0.14 0.88 2.05
H 0.99 0.98 -0.77
H 1.78 -1.16 0.07
H 0.34 -1.33 1.09
H -0.40 -2.59 -0.84
H 0.47 -1.51 -1.95
H -2.78 1.11 -0.91

Bond lengths, start to saddle to product (Å; atoms in order): O8–H16 0.96, 1.29, 2.41; C3–O8 3.00, 1.75, 1.36; N4–H16 2.86, 1.34, 1.02